Calculated reaction energies (electronic energies, gas phase; reactants and products apart; closed-shell steps only)

product, reaction energy (kcal/mol)

# CC1C(N)=C1P.N=CCC(F)F
C[C@@H]1C(=P)[C@@]1(N)NCCC(F)F	-22.9 ± 0.8
CC1=C(N)C1(P)NCCC(F)F	-12.6 ± 0.8
C[C@@H]1C(N)=C1P[C@H](N)CC(F)F	-22.2 ± 0.8
# C#CCC(C)(CCl)OC=C
C#C/C=C(\C)CCl.CC=O	1.7 ± 0.7
C#C/C=C(/C)CCl.CC=O	1.7 ± 0.7
C#CC/C(C)=C/Cl.CC=O	5.1 ± 0.7
C#CCC(=C)CCl.CC=O	6.7 ± 0.7
C#CC/C(C)=C\Cl.CC=O	5.5 ± 0.7
C=C=C.C=COC(=C)CCl	23.5 ± 0.7
C#CCC(=C)CCl.C=CO	16.0 ± 0.7
# CN(C)c1cccc(/C=C\C(N)=O)c1
C=Cc1cccc(N(C)C)c1.N=C=O	15.9 ± 1.0
CN(C)C1=CC2=C(C=C1)C2/C=C(/N)O	70.2 ± 1.0
# C#COC1CNOC1
C1=CONC1.C=C=O	-19.4 ± 0.6
C=C1OC2CON1C2	-36.1 ± 0.6
C#CO.C1=CONC1	14.2 ± 0.6
# CS/C=C/c1cccc(C(F)(F)F)c1
FC(F)(F)C1=CC=C/C(=C/C2CS2)C1	25.5 ± 1.0
# CC(=O)Oc1cccc(/C=C/CC#N)c1
CC(=O)Oc1cccc(C2C=CC=N2)c1	4.3 ± 1.1
# OC/N=C\Br
Br.[C-]#[N+]CO	21.6 ± 0.4
C#N.OCBr	7.2 ± 0.4
C=O.N=CBr	17.5 ± 0.4
C=NC(O)Br	1.5 ± 0.3
# C=C(CC)C(O)C(C)=O
C=C(CC)[C@@H]1O[C@@]1(C)O	17.9 ± 0.4
CC[C@@]1(C)O[C@@H]1C(C)=O	9.4 ± 0.4
CC[C@@]1(C)O[C@H]1C(C)=O	9.3 ± 0.4
C=C(CC)/C(O)=C(/C)O	11.2 ± 0.4
C=C(O)C(O)C(=C)CC	15.0 ± 0.4
C.C=C(C=O)CC.[C-]#[O+]	15.1 ± 0.4
C=C(C=O)CC.CC=O	17.6 ± 0.4